[1,4] hydrogen shift, calculated (gas phase, no zero-point energy; closed-shell steps only)

(reaction energy, barrier; kJ/mol)
CPC=C=O>>C=[PH]=CC=O  134 ± 2  245 ± 2
CNC(C#CNS)=C(C)C>>CNC(C=C=[NH+][S-])=C(C)C  8 ± 3  162 ± 3
C/[NH+]=N/[SiH]([S-])CC(F)F>>C/N=N/[SiH](S)CC(F)F  -26 ± 3  11 ± 3
C=C/N=C/OC>>C/C=N\[C]OC  146 ± 2  239 ± 2
CN(N)C(=O)CS>>C/[N+]([NH-])=C(/O)CS  128 ± 2  136 ± 2
C=C=CNN(C)C(C)=C=S>>C=C=C[N-]/[N+](C)=C(/C)C=S  -17 ± 3  127 ± 3
NN1C=CC1O>>N=[N+]1[CH-]CC1O  15 ± 2  285 ± 2
C=C1C=[C-][S+]=C1O>>C=C1C=CSC1=O  -294 ± 2  269 ± 3
CB1CC(=O)C(=N)C(F)O1>>CB1C=C([O-])C(=[NH2+])C(F)O1  62 ± 3  276 ± 3
C=C1C=[C-][S+]=C1O>>C=C1C[C]SC1=O  -77 ± 2  251 ± 2
S=NN1C=CCC1>>[S-]N[N+]1=CC=CC1  90 ± 2  282 ± 2
C/C=C(\N)C(=S)CC>>C/C=C(/[S-])C(=[NH2+])CC  69 ± 2  222 ± 2